Loss of methanol, calculated barrier and reaction energy (gas phase, electronic energies; products apart; closed-shell steps only; from a machine-learned potential)

barrier, reaction energy in kcal/mol
COC(C)(F)C1CC1>>C=C(F)C1CC1.CO  74.5 ± 0.6  +25.7 ± 0.6
COC1(Br)C(=O)C(C)=C1C>>C=C1C(=O)C(Br)=C1C.CO  89.2 ± 0.7  +25.4 ± 0.7
COCC#CCC(C)=S>>C=C=C=CC(C)=S.CO  61.3 ± 0.6  +16.7 ± 0.7
COC1NCC=C1C>>CC1=CCN=C1.CO  47.1 ± 0.6  +8.2 ± 0.6
C#CC(C)(C)C(O)(F)OC>>C#CC(C)(C)C(=O)F.CO  44.9 ± 0.7  +11.6 ± 0.7
COC1(Cl)C=C(C)NC1>>CC1=NCC(Cl)=C1.CO  60.0 ± 0.6  +11.4 ± 0.6
CO[C@@]1(C)NC[C@H]1C>>C=C1NCC1C.CO  57.9 ± 0.6  +20.2 ± 0.6
CO[C@@]1(C)OCN[C@@H]1O>>CC1=C(O)NCO1.CO  72.7 ± 0.6  +26.9 ± 0.6
C=C(F)[C@@](C)(Br)[C@](C)(O)OC>>C=C(F)C(C)(Br)C(C)=O.CO  44.3 ± 0.8  +10.0 ± 0.8
CON(C)/C=C(/N)O>>C/N=C\C(=N)O.CO  48.4 ± 0.6  -23.3 ± 0.6
CC(P)C(S)(CO)CO>>CC(P)C(=S)CO.CO  75.1 ± 0.6  +20.1 ± 0.6
COC#CC(C)(O)OC>>C=C(O)C#COC.CO  67.2 ± 0.4  +19.5 ± 0.4